Isomers, calculated energies in kcal/mol (electronic energies, gas phase; best shapes found; ±0.6 kcal/mol)

isomer,energy
COCCNC(N)=S,0
COCCNC(=N)S,13
COCC[NH2+]C(=N)[S-],28

isomer,energy
N=C1CON=C1[SiH3],0
O/N=C(/[SiH3])C1=NC1,38
[SiH3]ON=C=C1CN1,40
O=N/C([SiH3])=C1\CN1,53
O/N=C(/[SiH3])C1=CN1,68
O/N=C(\[SiH2-])C1=[NH+]C1,92

isomer,energy
C[C@]12CCC[C@H](CCO1)C2,0
C[C@@H]1C[C@H]2O[C@@](C)(C1)[C@@H]2C,17
C=C[C@]1(C)C[C@H](C)CCO1,17
C=C[C@@H](C)C[C@](C)(O)C=C,31
C=CC(=C)OCCC(C)C,32

isomer,energy
CC1(C=C=N)CCCO1,0
CC(=C=CN)CCC=O,9
CC1(C#CN)CCCO1,13
C=CCC(C)(O)C#CN,21
CCCOC(C)=C=C=N,22
CC(=C=C=N)CCCO,22

isomer,energy
C[NH2+]C(N)(/C=C(/O)[S-])N(C)N,0
CNC([NH3+])(/C=C(/O)[S-])N(C)N,5
CNC(N)(/C=C(/O)S)N(C)N,5

isomer,energy
C[C@@H]1[C@@H](C)CC(O)=C[C@H]1N,0
CCC(C)CC(O)=C=CN,33
CCC(C)CC([O-])=C=C[NH3+],64

isomer,energy
C[SiH]1CCCC1,0
CCC/C=[SiH]\C,42
C=[SiH]CCCC,44

isomer,energy
CC(=O)C(C)(C)OC(=O)S,0
CO/C(C)=C(/C)OC(=O)S,27
CO/C(C)=C(/C)OC(O)=S,33

isomer,energy
CCC(=S)C(C)(C)O,0
CCC(=S=O)C(C)C,7
CCC(SO)=C(C)C,13
CCC1S(=O)C1(C)C,14

isomer,energy
C=CC1=C(S)C(=O)CC1(C)C,0
C/C=C1\C(=S)C(=O)CC1(C)C,8
C=CC1=C(S)C(O)=CC1(C)C,15